Easiest reactions found, calculated (electronic energies, gas phase; ±0.6 kcal/mol)

Reactions of O=N[C@H]1C[C@@H]2CN1N2

| product | reaction energy (kcal/mol) | barrier (kcal/mol) |
|---|---|---|
| O/N=C\CC1CN=N1 | -21 | 16 |
| O/N=C1\CC2CN1N2 | -14 | 66 |